Isomers, calculated energies in kcal/mol (gas phase, no zero-point energy; best shapes found; ±0.7 kcal/mol)

| isomer | energy |
|---|---|
| Cc1cccc(C(N)=O)c1 | 0.0 |
| Cc1cccc(C(=N)O)c1 | 11.4 |
| C=C1C=CCC(C(N)=O)=C1 | 27.0 |

---

| isomer | energy |
|---|---|
| CC(=O)Cc1cccc(CC(=O)O)c1 | 0.0 |
| O=CCCc1cccc(CC(=O)O)c1 | 6.6 |
| O=C(O)Cc1cccc(CC2CO2)c1 | 28.8 |

---

| isomer | energy |
|---|---|
| B/C(=C\NC(C)O)CNC | 0.0 |
| C=C/N=C/C([BH2-][OH2+])CNC | 0.5 |
| B[C@@H](/C=N/[C@@H](C)O)CNC | 9.0 |
| [BH2-]=C(/C=N/C(C)O)C[NH2+]C | 28.0 |

---

| isomer | energy |
|---|---|
| C=NOC(O)=C=C(N)C(C)C | 0.0 |
| C=NO/C=C1/OC1(N)C(C)C | 7.8 |
| C=NO/C=C1/NC1(O)C(C)C | 11.3 |
| C=NOC#CC(N)(O)C(C)C | 14.4 |
| C=NOC#CC([NH3+])(O)[C-](C)C | 84.5 |